Easiest reactions found, calculated (gas phase, electronic energies; products apart, ions in contact; closed-shell steps only)

Start: C[C@@H]1C(=S)C(C#N)=C(N)[C@@H]1C
- C[C@@H]1C(=S)C(=C=N)C(=N)[C@@H]1C: Ea = 51.3 ± 0.8 kcal/mol   reaction energy 29.7 ± 0.8 kcal/mol
- C[C@@H]1C(=S)[C@@]2(C#N)[C@H](N)[C@@]12C: Ea = 74.5 ± 2.1 kcal/mol   reaction energy 43.9 ± 0.8 kcal/mol
- C[C@@H]1c2sncc2C(=N)[C@@H]1C: Ea = 79.1 ± 0.8 kcal/mol   reaction energy 4.4 ± 0.8 kcal/mol
- C[C@@H]1C(S)=C(C#N)C(=N)[C@@H]1C: Ea = 79.2 ± 0.8 kcal/mol   reaction energy 8.5 ± 0.8 kcal/mol


Start: CC1[C@@H]2[C@@H]1C2(C)C
- CC(C)C1=CC1C: Ea = 124.8 ± 0.4 kcal/mol   reaction energy 1.5 ± 0.3 kcal/mol


Start: C/C=C\C=C\OCC
- C=C/C=C\COCC: Ea = 42.2 ± 0.3 kcal/mol   reaction energy 7.2 ± 0.3 kcal/mol
- CC/C=C/[C@@H]1O[C@@H]1C: Ea = 100.1 ± 0.3 kcal/mol   reaction energy 6.8 ± 0.3 kcal/mol


Start: C=C[C@@]1(C)C=CC[C@@H]1C#N
- C=C.CC1=C(C#N)CC=C1: Ea = 71.6 ± 2.1 kcal/mol   reaction energy 15.1 ± 0.7 kcal/mol
- C.C=CC1=CC=CC1C#N: Ea = 71.8 ± 2.1 kcal/mol   reaction energy 14.4 ± 0.7 kcal/mol
- C[C@@H]1[C@]2(C#N)CC=C[C@]12C: Ea = 73.7 ± 2.1 kcal/mol   reaction energy 0.6 ± 0.7 kcal/mol


Start: C[BH2-][O+]1CC1CF
- CBOCCCF: Ea = 40.0 ± 0.5 kcal/mol   reaction energy -65.0 ± 0.5 kcal/mol
- CBOC(C)CF: Ea = 40.2 ± 0.5 kcal/mol   reaction energy -68.2 ± 0.5 kcal/mol
- C=CCF.CBO: Ea = 48.7 ± 0.5 kcal/mol   reaction energy -50.1 ± 0.5 kcal/mol
- BOC(CC)CF: Ea = 52.3 ± 0.6 kcal/mol   reaction energy -55.9 ± 0.5 kcal/mol
- C[BH2-][OH+]C/C=C/F: Ea = 58.2 ± 0.5 kcal/mol   reaction energy -10.4 ± 0.5 kcal/mol
- BC.[CH2-]/[O+]=C\CF: Ea = 65.5 ± 2.1 kcal/mol   reaction energy 59.0 ± 0.5 kcal/mol
- C[BH2-][O+]1CC(F)C1: Ea = 71.3 ± 0.6 kcal/mol   reaction energy -4.2 ± 0.5 kcal/mol


Start: CC[C@@H]1PCN[C@H]1F
- CCC1C=NCP1.F: Ea = 39.1 ± 0.6 kcal/mol   reaction energy 11.3 ± 0.6 kcal/mol
- CCC1=CNCP1.F: Ea = 43.3 ± 0.6 kcal/mol   reaction energy 14.6 ± 0.6 kcal/mol
- CCCPC/N=C\F: Ea = 98.6 ± 0.6 kcal/mol   reaction energy 15.3 ± 0.6 kcal/mol
- CCCPC/N=C/F: Ea = 104.5 ± 0.6 kcal/mol   reaction energy 16.5 ± 0.6 kcal/mol


Start: C[C@@H](S)[C@](N)(Br)CO
- Br.C/C(S)=C(/N)CO: Ea = 21.8 ± 0.6 kcal/mol   reaction energy 22.3 ± 0.6 kcal/mol
- CC(S)C(=[NH2+])CO.[Br-]: Ea = 27.4 ± 0.6 kcal/mol   reaction energy 10.1 ± 0.6 kcal/mol
- C[C@@](N)(CO)[C@@H](S)Br: Ea = 57.5 ± 0.6 kcal/mol   reaction energy 7.4 ± 0.6 kcal/mol
- C=CC(N)(Br)CO.S: Ea = 70.1 ± 0.6 kcal/mol   reaction energy 24.4 ± 0.6 kcal/mol
- C/C(S)=C(/[NH3+])CO.[Br-]: Ea = 78.5 ± 0.6 kcal/mol   reaction energy 13.0 ± 0.6 kcal/mol
- C[C@@H](S)[C@](N)(Br)C=O.[H][H]: Ea = 98.3 ± 0.6 kcal/mol   reaction energy 28.6 ± 0.6 kcal/mol


Start: CC(C)=C(F)CO
- C=C(F)C(C)(C)O: Ea = 68.7 ± 0.5 kcal/mol   reaction energy -3.3 ± 0.5 kcal/mol
- CC(C)C1(F)CO1: Ea = 72.9 ± 0.5 kcal/mol   reaction energy 5.5 ± 0.5 kcal/mol
- C=C(C)C(=C)F.O: Ea = 82.6 ± 0.5 kcal/mol   reaction energy 8.4 ± 0.5 kcal/mol
- C=O.CC(C)=CF: Ea = 85.0 ± 0.5 kcal/mol   reaction energy 20.4 ± 0.5 kcal/mol
- CC(C)=C(F)C=O.[H][H]: Ea = 95.3 ± 0.5 kcal/mol   reaction energy 24.0 ± 0.5 kcal/mol